Isomers, calculated energies in kJ/mol (gas phase, no zero-point energy; best shapes found; machine-learned potential, ±2 kJ/mol)

C[C@@H](C(=O)Cl)[C@H]1CO1 < C[C@@H]1[C@@H](C=O)[C@]1(O)Cl < C[C@@H]1[C@@H]2O[C@@H]2[C@]1(O)Cl
0, 13, 90

---

CO/C(C)=C/CCCl < COCC/C=C(\C)Cl < COC(C)(Cl)C1CC1
0, 19, 22

---

C=C([C@@H](C)O)[C@](C)(F)CCl < C/C=C(\CO)C(C)(F)CCl < C[C@H]1O[C@@]1(C)[C@](C)(F)CCl
0, 5, 32

---

CNC(=O)C(N)=O < CNC(=O)C(=N)O < COC(=N)C(N)=O < CN1C(=O)C1(N)O
0, 64, 85, 249